Lowest calculated barriers found (gas phase, electronic energies; products apart)

reaction, barrier, reaction energy (kcal/mol)
C=C[C@](C)(F)[C@@](C)(O)CC >> C/C=C(/C)F.CCC(C)=O  49.5 ± 0.7  6.6 ± 0.7
C=C[C@](C)(F)[C@@](C)(O)CC >> C/C=C(/C)F.C=C(O)CC  62.5 ± 0.7  18.2 ± 0.7
C=C[C@](C)(F)[C@@](C)(O)CC >> C=CC(C)(F)C(=C)CC.O  69.5 ± 0.7  15.6 ± 0.7
C=C[C@](C)(F)[C@@](C)(O)CC >> CC[C@]1(C)OCC[C@]1(C)F  70.6 ± 0.7  -11.3 ± 0.7
C=C[C@](C)(F)[C@@](C)(O)CC >> C[C@H]1CC[C@](C)(O)[C@@]1(C)F  73.3 ± 2.1  -20.7 ± 0.7
C=C[C@](C)(F)[C@@](C)(O)CC >> C[C@@H]1CC[C@](C)(F)[C@@]1(C)O  98.8 ± 0.8  -19.5 ± 0.7
CC(O)OC#CF >> CC=O.O=C=CF  21.4 ± 0.5  -21.7 ± 0.5
CC(O)OC#CF >> C=CO.O=C=CF  31.8 ± 0.5  -12.4 ± 0.5
CC(O)OC#CF >> CC=O.OC#CF  41.4 ± 0.5  13.7 ± 0.5